Calculated reactions, lowest barriers found (gas phase, electronic energies; reactants and products apart; machine-learned potential, ±3 kJ/mol)

product, barrier, reaction energy (kJ/mol)

Reactions of CNC(=O)CSCSC
C/N=C(/O)CSCSC	191	60  ([1,3] hydrogen shift)
CN/C(O)=C\SCSC	260	92  ([1,3] hydrogen shift)
CN=C=O.CSCSC	364	77

Reactions of C#CCC(S)OC
C#CCC=S.CO	158	78  (loss of methanol)
C=C=C.COC=S	180	40
C#C/C=C/S.CO	280	65  (loss of methanol)
C=C1CC(OC)S1	297	-79
C#CC.COC=S	340	34

Reactions of CCC[C@@]1(C)[C@@H](O)N1C
CCCC(C)(C=O)NC	163	-64
CCC/C(C)=[N+](/C)[CH-]O	182	129  (ring opening)
CC/C=C(/C)C(O)NC	268	-39
CCC/C(=N\C)C(C)O	303	-73

Reactions of C#CPCOC.CC/C=C/ON
CCC(C=C=PCOC)CON	144	-116  (addition)